Easiest reactions found, calculated (electronic energies, gas phase; reactants and products apart; closed-shell steps only)

CCO.O=C=CCS

| product | barrier (kcal/mol) | reaction energy (kcal/mol) | kind |
|---|---|---|---|
| CCOC(=O)CCS | 35.9 ± 0.6 | -43.6 ± 0.6 | addition |

CCC[C@H](O)O[C@@](C)(Cl)OC

| product | barrier (kcal/mol) | reaction energy (kcal/mol) | kind |
|---|---|---|---|
| C=C(OC)OC(O)CCC.Cl | 27.0 ± 0.8 | 21.2 ± 0.8 | loss of hydrogen chloride |
| CC(=O)Cl.CCCC=O.CO | 36.1 ± 0.8 | 18.4 ± 0.8 |  |
| CCCC=O.COC(C)(O)Cl | 49.1 ± 0.8 | 10.9 ± 0.8 |  |
| CC/C=C/OC(C)(Cl)OC.O | 75.4 ± 0.8 | 19.6 ± 0.8 | loss of water |
| C=C(Cl)OC(O)CCC.CO | 76.8 ± 0.8 | 28.3 ± 0.8 | loss of methanol |
| C=C(Cl)OC.CCCC(O)O | 78.9 ± 0.8 | 24.3 ± 0.8 |  |

CC1(O)COC1=S

| product | barrier (kcal/mol) | reaction energy (kcal/mol) | kind |
|---|---|---|---|
| C=C(C)O.O=C=S | 40.6 ± 0.5 | -22.2 ± 0.5 | retro-[2+2] cycloaddition |
| C[C@]12CO[C@@]1(S)O2 | 52.4 ± 0.5 | 30.9 ± 0.5 |  |
| C=[O+]/C([S-])=C(/C)O | 52.7 ± 2.1 | 36.4 ± 2.1 | ring opening |
| CC1(CO)OC1=S | 64.4 ± 0.6 | 12.0 ± 0.5 |  |
| C=C1COC1=S.O | 75.3 ± 0.5 | 17.1 ± 0.5 | loss of water |

O=C=CCc1ccccc1

| product | barrier (kcal/mol) | reaction energy (kcal/mol) | kind |
|---|---|---|---|
| O=C1C=C[C@H]2C=CC=C[C@H]12 | 62.3 ± 0.4 | 16.7 ± 0.4 |  |
| O=C/C=C/c1ccccc1 | 64.0 ± 0.4 | -6.6 ± 0.4 | [1,3] hydrogen shift |
| O=C1C=C[C@H]2C=CC=C[C@@H]12 | 65.5 ± 0.6 | 7.3 ± 0.4 |  |
| O[C]/C=C\c1ccccc1 | 84.5 ± 0.4 | 48.8 ± 0.4 | [1,4] hydrogen shift |
| O=C=C/C=C1/C=CC=CC1 | 97.4 ± 0.4 | 24.4 ± 0.5 | hydrogen shift |

C[C@]1(O)C=N[C@H]1Cl

| product | barrier (kcal/mol) | reaction energy (kcal/mol) | kind |
|---|---|---|---|
| C/C(O)=C/N=C/Cl | 36.7 ± 0.5 | -15.6 ± 0.5 | ring opening |
| C/C(O)=C\N=C/Cl | 37.0 ± 0.5 | -14.3 ± 0.5 | ring opening |
| [C-]#[N+][C@@H](Cl)[C@@H](C)O | 71.0 ± 0.5 | -2.7 ± 0.5 |  |
| C[C@]12O[C@H]1N[C@H]2Cl | 72.2 ± 0.5 | 14.9 ± 0.5 |  |
| CC(=O)/C=N\CCl | 78.3 ± 0.5 | -9.9 ± 0.5 |  |
| C=NC(Cl)C(C)=O | 88.1 ± 2.1 | -12.8 ± 0.5 |  |

C=CC(=O)C(=O)c1ccc(N)cc1

| product | barrier (kcal/mol) | reaction energy (kcal/mol) | kind |
|---|---|---|---|
| C=CC(=O)C(=O)C1=CCC(=N)C=C1 | 81.6 ± 0.9 | 29.3 ± 0.9 | [1,3] hydrogen shift |